Calculated reactions (gas phase, no zero-point energy; relative to separate molecules; closed-shell steps only)

# COC(C)OC=S
  COC(C)SC=O   barrier 150 ± 2 kJ/mol
  C=COC.O=CS   barrier 154 ± 2 kJ/mol
  CC=O.COC=S   barrier 250 ± 2 kJ/mol
  C=S.COC(C)=O   barrier 258 ± 2 kJ/mol
  C[C@H]1OC[C@@H](S)O1   barrier 293 ± 2 kJ/mol

# C[C@H](N)[C@@H](O)/N=C/C=O
  CC=N.O=CC/N=C\O   barrier 189 ± 3 kJ/mol
  CC=N.O=CC/N=C/O   barrier 193 ± 3 kJ/mol
  C=CN.O=CC/N=C/O   barrier 210 ± 3 kJ/mol
  C[C@H](N)[C@@H](O)N=C=CO   barrier 329 ± 3 kJ/mol
  CC(N)C=O.N=CC=O   barrier 360 ± 3 kJ/mol
  CCN.O=C/C=N/C=O   barrier 386 ± 3 kJ/mol

# C#CC(=C=C)C(C)Br
  C#C/C(=C/C)C(=C)Br   barrier 190 ± 9 kJ/mol
  Br.C#CC(C#C)=CC   barrier 193 ± 2 kJ/mol
  Br.C#CC(=C=C)C=C   barrier 210 ± 2 kJ/mol
  C#CC#CC.C=CBr   barrier 251 ± 2 kJ/mol
  C#C/C(C=C)=C(/C)Br   barrier 271 ± 2 kJ/mol

# C=CC(O)SP.O=c1ocns1
  C=C[C@H](O[C@]1(O)OC=NS1)SP   barrier 181 ± 4 kJ/mol
  O/C(=C/CC1(O)OC=NS1)SP   barrier 190 ± 4 kJ/mol
  C=C[C@H](O[C@@H]1NSC(=O)O1)SP   barrier 193 ± 4 kJ/mol
  C=C([C@H](O)SP)[C@]1(O)OC=NS1   barrier 338 ± 4 kJ/mol

# CSC(=O)N(O)/C=C/P
  CSC(=O)N(O)CC=P   barrier 243 ± 3 kJ/mol
  C#CP.CS/C(O)=N\O   barrier 271 ± 3 kJ/mol
  CSC=O.O/N=C/C=P   barrier 301 ± 3 kJ/mol
  CSC(=O)N=C=CP.O   barrier 331 ± 3 kJ/mol

# C#CC1=C(C)[C@H](O)[C@H](C)O1
  C=C=C1O[C@@H](C)[C@@H](O)C1=C   barrier 212 ± 2 kJ/mol
  C#CC(=O)[C@@]1(C)[C@@H](C)[C@H]1O   barrier 251 ± 2 kJ/mol
  C=C=C1O[C@H]2C[C@]1(C)[C@@H]2O   barrier 367 ± 9 kJ/mol

# C=C(F)C(=O)S.C[C@H]1C[C@H](C)S1
  C[C@H]1C[C@@](C)(C/C(F)=C(\O)S)S1   barrier 245 ± 4 kJ/mol

# CN=C=CN=O.NC(=S)CO
  C/N=C(/C=[NH+]/[O-])NC(=S)CO   barrier 51 ± 3 kJ/mol
  C/N=C(/CN=O)OCC(N)=S   barrier 145 ± 3 kJ/mol
  CN(C#CN=O)SC(N)CO   barrier 181 ± 3 kJ/mol

# CC1(CBr)OC=C1F
  C/C(CBr)=C(\F)C=O   barrier 111 ± 3 kJ/mol
  CC1(Br)CC(F)=CO1   barrier 259 ± 3 kJ/mol

# C=C1NN=C2CN2C1=C
  [C-]#[N+]NC(=C)C(=C)N=C   barrier 126 ± 3 kJ/mol
  C=C1C(C)=NN=C2CN12   barrier 247 ± 3 kJ/mol
  C=C1NN=C=CN=C1C   barrier 339 ± 3 kJ/mol
  C=C=C=C.N=NC1=NC1   barrier 358 ± 3 kJ/mol

# CCC(C)(C)C(O)F
  CCC(C)(C)C=O.F   barrier 180 ± 2 kJ/mol
  CCC(C)C.O=CF   barrier 369 ± 2 kJ/mol
  CC1(C)CCOC1F.[H][H]   barrier 467 ± 3 kJ/mol

# C[BH2-]N(C#[NH+])CS
  CBN(C=N)CS   barrier 65 ± 2 kJ/mol
  C=[N+]([BH2-]C)C#N.S   barrier 158 ± 2 kJ/mol
  C=S.C[BH2-]N=C=[NH2+]   barrier 169 ± 2 kJ/mol